Computed reactant, transition state and product (gas phase, no zero-point energy; ±3 kJ/mol)

C=C(CCOC)N=C=N → COCCC1=NC(=N)C1 (ring closure (ring of 4))

19
reactant, positions in Å
C 2.58 0.33 0.18
C 1.37 0.44 -0.37
C 0.20 1.08 0.31
C -0.92 0.07 0.55
O -1.99 0.75 1.16
C -3.07 -0.12 1.42
N 1.07 -0.01 -1.68
C 1.62 -0.93 -2.27
N 1.97 -1.92 -2.90
H 3.40 -0.13 -0.35
H 2.76 0.71 1.17
H -0.19 1.88 -0.32
H 0.51 1.50 1.26
H -0.56 -0.73 1.20
H -1.24 -0.37 -0.40
H -3.86 0.47 1.88
H -2.77 -0.92 2.10
H -3.45 -0.56 0.49
H 2.78 -1.86 -3.49

19
transition state, 154 kJ/mol above the reactant
C 2.60 0.31 -0.31
C 1.21 0.41 -0.58
C 0.15 1.00 0.27
C -1.07 0.11 0.39
O -2.02 0.78 1.17
C -3.19 0.01 1.34
N 0.93 -0.21 -1.75
C 1.99 -1.01 -1.73
N 2.39 -2.13 -2.04
H 3.26 0.72 -1.07
H 2.99 0.31 0.70
H -0.16 1.95 -0.18
H 0.55 1.23 1.26
H -0.79 -0.85 0.86
H -1.47 -0.12 -0.61
H -3.89 0.59 1.93
H -2.97 -0.93 1.85
H -3.65 -0.22 0.37
H 3.37 -2.30 -1.89

19
product, 25 kJ/mol relative to the reactant
C 2.65 -0.03 -0.48
C 1.16 -0.15 -0.27
C 0.18 0.67 0.49
C -1.23 0.15 0.36
O -2.06 1.03 1.09
C -3.41 0.63 1.02
N 0.94 -1.21 -0.98
C 2.34 -1.28 -1.30
N 2.92 -2.13 -2.02
H 3.00 0.84 -1.04
H 3.28 -0.18 0.40
H 0.23 1.70 0.13
H 0.48 0.70 1.54
H -1.31 -0.87 0.76
H -1.53 0.11 -0.69
H -3.99 1.36 1.59
H -3.56 -0.36 1.46
H -3.77 0.62 -0.01
H 3.92 -1.93 -2.07

Bond lengths, start to saddle to product (Å; atoms in order): C1–C8 2.92, 2.03, 1.54


CN[C@@H](O)[C@@](O)(C#CN)OC → C[NH2+][C@@H]([O-])[C@@](O)(C#CN)OC ([1,3] hydrogen shift)

23
reactant, positions in Å
C -0.24 2.72 1.23
N 0.22 1.34 1.24
C 1.06 0.98 0.13
O 2.34 0.54 0.58
C 0.46 -0.13 -0.74
O 1.44 -0.57 -1.65
C -0.03 -1.27 0.08
C -0.41 -2.17 0.79
N -0.79 -3.16 1.63
O -0.58 0.48 -1.44
C -1.23 -0.37 -2.38
H -0.84 2.97 0.35
H -0.84 2.90 2.12
H 0.61 3.39 1.27
H -0.55 0.69 1.32
H 1.23 1.83 -0.53
H 2.21 0.32 1.51
H 2.26 -0.61 -1.15
H -1.79 -3.32 1.63
H -0.28 -4.01 1.51
H -0.53 -0.73 -3.13
H -2.00 0.23 -2.85
H -1.70 -1.22 -1.87

23
transition state, 140 kJ/mol above the reactant
C -0.02 2.50 1.65
N 0.46 1.16 1.32
C 1.12 0.97 -0.02
O 2.36 0.62 0.44
C 0.47 -0.15 -0.87
O 1.50 -0.69 -1.65
C -0.16 -1.21 -0.04
C -0.66 -2.03 0.68
N -1.19 -2.94 1.54
O -0.49 0.48 -1.67
C -1.09 -0.38 -2.63
H -0.87 2.76 1.02
H -0.31 2.53 2.69
H 0.78 3.21 1.48
H -0.22 0.43 1.50
H 1.05 1.90 -0.60
H 1.62 0.83 1.55
H 2.30 -0.52 -1.12
H -2.17 -3.13 1.37
H -0.66 -3.79 1.60
H -0.35 -0.79 -3.30
H -1.79 0.24 -3.18
H -1.63 -1.19 -2.14

23
product, 77 kJ/mol relative to the reactant
C -0.37 1.85 1.51
N 0.82 0.98 1.47
C 1.57 0.81 0.02
O 2.72 0.31 0.22
C 0.62 -0.10 -0.86
O 1.47 -0.78 -1.72
C -0.17 -1.07 -0.06
C -0.79 -1.83 0.64
N -1.44 -2.69 1.47
O -0.24 0.78 -1.54
C -1.01 0.15 -2.55
H -1.12 1.43 0.85
H -0.76 1.92 2.52
H -0.09 2.83 1.14
H 0.59 0.02 1.75
H 1.48 1.85 -0.36
H 1.58 1.31 2.05
H 2.34 -0.67 -1.28
H -2.44 -2.69 1.34
H -1.08 -3.63 1.44
H -0.37 -0.30 -3.30
H -1.62 0.93 -3.00
H -1.66 -0.62 -2.12

Bond lengths, start to saddle to product (Å; atoms in order): O4–H17 0.96, 1.36, 2.38; N2–H17 2.25, 1.22, 1.02